Isomers, calculated energies in eV (gas phase, electronic energies; best shapes found; ±0.03 eV)

isomer,energy
CC1=C[C@@H](C)[C@@H](C)[C@H]1C#N,0.00
CC1=C[C@@H](CC#N)[C@@H](C)C1,0.02
CC1=C[C@H]2CC(=N)[C@@H]1[C@@H]2C,0.45
C[C@H]1[C@H]2[C@H]3CC(=N)[C@@H]1[C@@]23C,1.37